Loss of hydrogen chloride: 12 computed examples (electronic energies, gas phase; products apart; closed-shell steps only; machine-learned potential, ±0.6 kcal/mol)

reaction energy in kcal/mol
CC(CCBr)(NN)C(=O)Cl | CC1(CCBr)NNC1=O.Cl | +13.9
C=C=C1[C@H](C)[C@@]1(O)Cl | C=C=C1C(=O)C1C.Cl | +16.6
C[Si@H](OPO)[C@H](Cl)CO | C[SiH](CC=O)OPO.Cl | +1.7
O=C(Cl)CC1=CNN1 | Cl.O=C=CC1=CNN1 | +26.8
C=C=C1[C@H](C)[C@@]1(O)Cl | C=C=C1C(C)=C1O.Cl | +31.9
C[Si@H](OPO)[C@H](Cl)CO | C[SiH](/C=C\O)OPO.Cl | +11.1
CON(C)CC(C)Cl | C/C=C/N(C)OC.Cl | +18.6
CN1NC1C(=O)Cl | CN1NC1=C=O.Cl | +50.1
CO[C@]1(N)OC[C@]1(C)Cl | C=C1COC1(N)OC.Cl | +23.6
CN1NC1C(=O)Cl | CN1C2C(=O)N21.Cl | +47.4
CON/C(NC[SiH2]C)=C(\C)Cl | C=C=C(NC[SiH2]C)NOC.Cl | +36.4
CC(Br)/C(Cl)=C1/CCO1 | CC(Br)=C=C1CCO1.Cl | +32.8